Lowest calculated barriers found (gas phase, no zero-point energy; reactants and products apart; closed-shell steps only)

Start: CC(=O)C1CO1.Cl

| product | reaction energy (kcal/mol) | barrier (kcal/mol) | kind |
|---|---|---|---|
| C[C@](O)(Cl)[C@@H]1CO1 | -10.8 ± 0.5 | 23.8 ± 0.5 | addition |
| C/C(O)=C\OCCl | -9.3 ± 0.5 | 47.9 ± 0.5 |  |

Start: COC1CO1

| product | reaction energy (kcal/mol) | barrier (kcal/mol) | kind |
|---|---|---|---|
| COCC=O | -15.5 ± 0.2 | 53.5 ± 0.2 |  |
| COC(C)=O | -45.7 ± 0.2 | 60.3 ± 2.0 |  |

Start: CC#CCOC(C)C(C)(C)S

| product | reaction energy (kcal/mol) | barrier (kcal/mol) | kind |
|---|---|---|---|
| CC1[C-]2COC(C)C(C)(C)[S+]21 | +22.0 ± 0.8 | 59.7 ± 0.8 |  |
| C=C(C)C(C)OCC#CC.S | +21.3 ± 0.8 | 68.3 ± 0.8 | loss of hydrogen sulfide |
| C=C=C(C)OC(C)C(C)(C)S | -2.7 ± 0.8 | 74.5 ± 0.8 | [1,3] shift of a group |

Start: CSC1CO1

| product | reaction energy (kcal/mol) | barrier (kcal/mol) | kind |
|---|---|---|---|
| C/[S+]=C/C[O-] | +40.7 ± 0.4 | 49.7 ± 2.0 | ring opening |
| CSCC=O | -23.4 ± 0.3 | 50.2 ± 2.0 |  |
| COCC=S | -1.6 ± 0.3 | 74.0 ± 0.3 |  |

Start: C=P.c1ccc(CC2CO2)cc1

| product | reaction energy (kcal/mol) | barrier (kcal/mol) | kind |
|---|---|---|---|
| C1=C[C@@]2(C[C@H]3CO3)C=C[C@@H]1PC2 | -6.4 ± 0.9 | 18.8 ± 0.9 | [4+2] cycloaddition |
| C1=C[C@H]2CP[C@@H]1C=C2C[C@H]1CO1 | -8.4 ± 0.9 | 19.0 ± 0.9 | [4+2] cycloaddition |
| C1=C[C@@]2(C[C@H]3CO3)C=C[C@@H]1CP2 | -5.9 ± 0.9 | 19.2 ± 0.9 | [4+2] cycloaddition |
| C1=C[C@H]2PC[C@@H]1C=C2C[C@H]1CO1 | -7.5 ± 0.8 | 19.2 ± 0.9 | [4+2] cycloaddition |
| PC[C@H]1C=CC=C/C1=C/[C@@H]1CO1 | +4.7 ± 0.8 | 32.0 ± 0.9 | addition |
| c1ccc(CC2COPC2)cc1 | -64.4 ± 0.8 | 35.5 ± 2.2 |  |
| C=P[C@H]1CC=CC=C1C[C@H]1CO1 | +5.3 ± 0.8 | 44.3 ± 0.9 | addition |
| C=P[C@H]1C=CCC(C[C@@H]2CO2)=C1 | +6.5 ± 0.9 | 53.9 ± 2.2 | addition |

Start: C=CC[C@H](CC)[C@@](O)(Cl)CO

| product | reaction energy (kcal/mol) | barrier (kcal/mol) | kind |
|---|---|---|---|
| C=CCC(CC)C(=O)CO.Cl | +6.8 ± 0.8 | 29.1 ± 0.8 | loss of hydrogen chloride |

Start: C=CC(=C)C.CSC1CO1

| product | reaction energy (kcal/mol) | barrier (kcal/mol) | kind |
|---|---|---|---|
| C=C(C)C(C)[S+]([CH2-])C1CO1 | +32.5 ± 0.7 | 50.5 ± 2.1 | addition |
| C=C(C)[C@H](C)CS[C@@H]1CO1 | -20.8 ± 0.7 | 53.4 ± 2.1 | addition |
| C=C(C)[C@H](C)[C@]1(SC)CO1 | -24.1 ± 0.7 | 86.8 ± 0.7 | addition |

Start: C=C(C)CCC1CC1

| product | reaction energy (kcal/mol) | barrier (kcal/mol) | kind |
|---|---|---|---|
| C=C(C)CC/C=C/C | -7.8 ± 0.3 | 71.5 ± 2.0 |  |
| C[C@H]1C[C@H]1CC1CC1 | +8.4 ± 0.3 | 79.5 ± 2.0 |  |
| C=C(C)C/C=C\CC | -6.8 ± 0.3 | 79.6 ± 2.0 |  |
| CC1CCC2(CC2)C1 | -14.7 ± 0.3 | 109.9 ± 0.4 |  |